Isomers by computed energy, kJ/mol (electronic energies, gas phase; best shapes found; ±3 kJ/mol)

C[C@H](Br)C1=C[C@H](O)SC1  0
CC(Br)/C(=C\C=O)CS  50
CC(Br)C1=C(CO)SC1  84
CC(Br)C(=C=CO)CS  141

C[Si]1(C)CC(B(O)O)CO1  0
C[Si](C)(C)O/C=C/B(O)O  7
C[Si](C)(C)C(C=O)B(O)O  71
C[Si](C)(C)OCC1OB1O  172

CCC(=O)[C@H](N)/C=C\[C@H](N)S  0
CC/C([O-])=C([NH3+])\C=C/C(N)S  43
CCC(=O)[C@H](N)/C=C\[C@H]([NH3+])[S-]  55

O=C1CC(F)C(F)=N1  0
OC1=NC(F)(F)C=C1  0
C=CC(F)(F)N=C=O  2
C=C/C(F)=N\C(=O)F  12
N#COCC=C(F)F  146
O=C1C2CN1C2(F)F  227

CO[C@]1(C)CCO[C@@H]1N  0
C=C[C@@](C)(OC)[C@@H](N)O  37
COC(C)(C=N)CCO  39

C=C(F)C(=O)/C=C\O  0
O=C/C=C1/OCC1F  98
O/C=C\C1=C(F)CO1  160

CC#CC(=N)NC  0
CC#C/C(N)=N\C  4
C=NC(N)=C=CC  57

C=CC(O)O[Si](C)(C)C  0
C[Si](C)(C)O/C=C/CO  22
C[Si](C)(C)OC1CCO1  35
C[Si](C)(C)C(C=O)CO  77
C[Si](C)(C)OCC1CO1  80

OC/C=C1\N=NC1Br  0
N=N/C(=C\Br)C1CO1  22
N=N/C(=C/Br)C1CO1  30
Br[C@H]1NN=C1[C@@H]1CO1  45

CC(=O)/C=C\O[Si](C)(C)O  0
C[Si](C)(C)O/C=C\C(=O)O  66
C[Si](C)(C)O/C(O)=C\C=O  110
C[Si](C)(C)OC1C=C(O)O1  225
C[Si](C)(C)OC=C=C(O)O  254